Computed reactions, easiest found (electronic energies, gas phase; products apart; closed-shell steps only; from a machine-learned potential)

CC(=O)NCC(O)CO

| product | barrier (kcal/mol) | reaction energy (kcal/mol) |
|---|---|---|
| C[C@]1(O)NC[C@H](CO)O1 | 40.9 ± 0.6 | 12.0 ± 0.6 |
| C[C@]1(O)NC[C@@H](CO)O1 | 46.0 ± 0.6 | 10.5 ± 0.6 |
| C=C(O)NCC(O)CO | 69.3 ± 0.6 | 28.4 ± 0.6 |
| CC(=O)N/C=C/CO.O | 70.9 ± 0.6 | 15.4 ± 0.6 |
| CC(=O)N/C=C\CO.O | 72.9 ± 0.6 | 14.1 ± 0.6 |
| C=C(O)CO.CC(=N)O | 73.5 ± 0.6 | 30.2 ± 0.6 |
| CC(=O)NCC=O.CO | 87.8 ± 2.1 | 21.0 ± 0.6 |
| C.O=C=NCC(O)CO | 89.6 ± 0.6 | 19.0 ± 0.6 |
| C=NC(C)=O.OCCO | 120.3 ± 0.6 | 39.3 ± 0.6 |

---

NC1=CC[C@H]2C[C@H]2O1

| product | barrier (kcal/mol) | reaction energy (kcal/mol) |
|---|---|---|
| NC(=O)CCC1C=C1 | 52.3 ± 0.6 | 12.7 ± 0.6 |
| N=C1CC[C@H]2C[C@H]2O1 | 59.2 ± 0.6 | -6.6 ± 0.6 |
| C=C[C@@H]1C[C@H]1C(N)=O | 62.2 ± 0.6 | -17.1 ± 0.6 |
| N=C=CC[C@H]1C[C@H]1O | 63.3 ± 0.6 | 21.6 ± 0.6 |
| C=CC(N)OC1C=C1 | 81.1 ± 0.6 | 48.4 ± 0.6 |
| N/C(O)=C/CC1C=C1 | 86.0 ± 0.6 | 37.1 ± 0.6 |
| NC(=O)CCC1=CC1 | 91.9 ± 0.6 | 10.2 ± 0.6 |

---

CC1=CC(C)(C)COC1

| product | barrier (kcal/mol) | reaction energy (kcal/mol) |
|---|---|---|
| C=C(C)CC(C)(C)C=O | 75.0 ± 0.4 | 3.7 ± 0.4 |
| C.CC1=COCC(C)=C1 | 81.9 ± 0.4 | 15.9 ± 0.4 |
| C/C(C=O)=C/C(C)(C)C | 94.0 ± 2.1 | 2.9 ± 0.4 |

---

CC(=S)C1([SiH3])OP1

| product | barrier (kcal/mol) | reaction energy (kcal/mol) |
|---|---|---|
| C/C([S-])=C(/[SiH3])[O+]=P | 25.8 ± 2.1 | 18.9 ± 2.1 |
| C[C@]1(S)P2O[C@@]21[SiH3] | 43.5 ± 0.5 | 10.1 ± 0.5 |
| C[C@H]1S[SiH2][C@]12OP2 | 59.6 ± 0.6 | -20.4 ± 0.5 |

---

C=C/C=N/C(O)=C(\C)S

| product | barrier (kcal/mol) | reaction energy (kcal/mol) |
|---|---|---|
| C=CC/N=C(/O)C(=C)S | 40.0 ± 0.6 | 7.2 ± 0.6 |
| C=C/C=N/[C@]1(O)S[C@H]1C | 52.1 ± 0.6 | 5.2 ± 0.6 |

---

OCCC(O)C(O)O

| product | barrier (kcal/mol) | reaction energy (kcal/mol) |
|---|---|---|
| O.O=CC(O)CCO | 49.5 ± 0.3 | 9.7 ± 0.3 |
| O.OC/C=C\C(O)O | 67.7 ± 0.3 | 19.7 ± 0.3 |
| C=CC(O)C(O)O.O | 69.9 ± 0.3 | 13.7 ± 0.3 |
| O=CO.OCCCO | 73.9 ± 0.3 | 4.2 ± 0.3 |
| O.O/C=C(\O)CCO | 78.4 ± 0.3 | 15.8 ± 0.3 |
| O.OCCC=C(O)O | 84.0 ± 0.3 | 8.6 ± 0.3 |